[1,3] hydrogen shift, calculated barrier and reaction energy (gas phase, no zero-point energy; closed-shell steps only)

(barrier, reaction energy; kJ/mol)
- C[BH2-]C(C#[O+])c1ccccc1 → CBC(C=O)c1ccccc1: 39 ± 3, -97 ± 3
- CC(=N)OCC(=O)S → CC(=N)OCC(O)=S: 134 ± 2, 14 ± 2
- CC1(C=O)BN=NCC1 → CC1(C#[O+])[BH2-]N=NCC1: 145 ± 3, 82 ± 3
- Cc1ccc(C=C=CS)cc1 → Cc1ccc(/C=C/C=S)cc1: 191 ± 3, -78 ± 3
- SC=C=CBr → S=C/C=C/Br: 196 ± 1, -74 ± 2
- N#CCC=C=CS → N#CC/C=C\C=S: 201 ± 2, -63 ± 2
- C[C@@H]1OP[C@H](N)[C@]1(C)Cl → C[C@@H]1O[P-][C@H]([NH3+])[C@]1(C)Cl: 205 ± 3, 168 ± 3
- CC1(C)CC(=O)NC1=C=O → CC1(C)CC(O)=NC1=C=O: 210 ± 3, 28 ± 3
- C=NSCC(N)=S → C=NS/C=C(\N)S: 228 ± 2, 66 ± 2
- FC=C=C[SiH3] → F/C=C\C=[SiH2]: 231 ± 2, -1 ± 2
- CC(=S)[C@@]1(C)[C@H](C)CNN1C → C=C(S)[C@@]1(C)[C@H](C)CNN1C: 249 ± 4, 13 ± 3
- O=CC(=C=S)C1CN1 → O=C/C(C=S)=C1/CN1: 259 ± 2, 18 ± 2
- C[Si](C)(C)C=C=CCN → C[Si](C)(C)[CH-]C#CC[NH3+]: 263 ± 3, 237 ± 3
- C[C@@H]([C@H](S)NP)N(C)CF → CC([C-](S)NP)[NH+](C)CF: 266 ± 3, 231 ± 3
- CC(=O)OC=C=CS(C)(=O)=O → C=S(=O)(O)C=C=COC(C)=O: 270 ± 3, 194 ± 3
- C=CCC=C=CCC(=O)O → C=C/C=C/C=C/CC(=O)O: 272 ± 2, -87 ± 2
- C#COCC(=C)N → C#COCC(C)=N: 272 ± 2, -11 ± 2
- C[BH2-][S+]=C=NCS(C)(=O)=O → C=S(=O)(O)CN=C=[S+][BH2-]C: 274 ± 3, 195 ± 3
- CC(=O)C=C=CO → CC(O)=C=C=CO: 274 ± 1, 78 ± 1
- CCC1=C(N)OCC1 → CCC1CCOC1=N: 282 ± 2, -47 ± 2
- CC(=O)CC=C=CN → C=C(O)CC=C=CN: 289 ± 2, 48 ± 2
- CS(=O)(=O)C=C=CCC(=O)O → CS(=O)(=O)/C=C\C=C\C(=O)O: 290 ± 3, -58 ± 3
- FC(F)C=C=Cc1cccs1 → FC(F)=C/C=C/c1cccs1: 300 ± 3, -51 ± 3
- NC=C=Cc1ccc(N)cc1 → N=C1C=CC(C=C=CN)=CC1: 343 ± 3, 110 ± 3
- CCC/C(C)=C\C(=O)F → CCCC(C)=C=C(O)F: 348 ± 3, 180 ± 3